Isomers, calculated energies in kJ/mol (gas phase, no zero-point energy; best shapes found; machine-learned potential, ±2 kJ/mol)

isomer,energy
CSC(=O)CC(C)=O,0
CC(=O)C(C)C(O)=S,13
CS/C(O)=C\C(C)=O,69
CO/C(C)=C\C(O)=S,99
C=C(O)/C=C(/O)SC,128
C[SH+]/C([O-])=C\C(C)=O,137
CSC(O)=C=C(C)O,181